Computed reactions, easiest found (gas phase, no zero-point energy; reactants and products apart)

{"reactant": "CP1COO1.OCN1NO1", "reactions_kj_mol": [{"product": "C=O.CP([O-])[N+]1(CO)NO1", "barrier": 63, "reaction_energy": -268, "error": 9}]}